Lowest calculated barriers found (gas phase, electronic energies; products apart; ±0.03 eV)

From N#CN(S)C(N)SCN
  N#CNS.N=CSCN   energy change 0.59 eV, activation energy 1.58 eV
  C=N.N#CN(S)C(N)S   energy change 0.99 eV, activation energy 2.07 eV
  N=C=[N+]([S-])C(N)SCN   energy change 0.96 eV, activation energy 2.81 eV  ([1,4] hydrogen shift)